Loss of acetaldehyde, calculated (electronic energies, gas phase; closed-shell steps only)

(barrier; kJ/mol)
- CCN[SiH](N)C(=O)NOCC → CC=O.CCN[SiH](N)C(=N)O: 221 ± 3
- C/N=C(/CF)CC(C)=O → C=NC(=C)CF.CC=O: 271 ± 3
- C/N=C(/Cc1ccc(F)cc1)OC(C)=O → C=NC(=O)Cc1ccc(F)cc1.CC=O: 234 ± 4
- C=COC1(N)CCCO1 → CC=O.NC1=CCCO1: 161 ± 3
- C/C=C(\F)SC(C)O → CC=O.CCC(F)=S: 126 ± 2
- CC(O)C(=C=N)CO → CC=O.N=C=CCO: 276 ± 2
- CC(O)C(=C=N)CO → CC=O.NC#CCO: 182 ± 2
- C/N=C\CC(C)=O → C=CN=C.CC=O: 258 ± 2
- C=CCC/C(CC(C)=O)=N/C → C=CCCC(=C)N=C.CC=O: 274 ± 3
- C/C=C(\F)SC(C)O → C/C=C(\F)S.CC=O: 197 ± 2